Easiest reactions found, calculated (electronic energies, gas phase; products apart; closed-shell steps only)

# C=C=C=C(N)Br
- Br.C=C=C=C=N: Ea = 1.52 ± 0.03 eV; reaction energy 0.90 ± 0.02 eV
- C=C(Br)C#CN: Ea = 1.86 ± 0.02 eV; reaction energy -0.16 ± 0.02 eV
- CC#CC(=N)Br: Ea = 1.99 ± 0.02 eV; reaction energy -0.63 ± 0.02 eV
- C=C=CC(=N)Br: Ea = 2.12 ± 0.02 eV; reaction energy -0.71 ± 0.02 eV
- C=CC(Br)=C=N: Ea = 2.79 ± 0.03 eV; reaction energy -0.60 ± 0.02 eV

---

# S=C1CCNC=N1
- SC1=CCNC=N1: Ea = 2.45 ± 0.02 eV; reaction energy 0.32 ± 0.02 eV
- C=C.N=CN=C=S: Ea = 2.61 ± 0.02 eV; reaction energy 1.32 ± 0.02 eV
- C=N/C=N\C(=C)S: Ea = 2.74 ± 0.02 eV; reaction energy 1.50 ± 0.02 eV
- SC1=NC=NCC1: Ea = 2.77 ± 0.02 eV; reaction energy 0.20 ± 0.02 eV
- C1CC2=NC(N1)S2: Ea = 3.00 ± 0.02 eV; reaction energy 2.89 ± 0.02 eV
- C1N=C2SC2CN1: Ea = 3.47 ± 0.02 eV; reaction energy 1.57 ± 0.02 eV
- C=N/C=N\C(C)=S: Ea = 4.50 ± 0.02 eV; reaction energy 1.03 ± 0.02 eV

---

# CC(=C=O)C1(CF)CC1
- CC1=C(CF)CCC1=O: Ea = 2.11 ± 0.03 eV; reaction energy -1.56 ± 0.03 eV
- C[C@@]1(C=O)[C@@H](F)C12CC2: Ea = 2.67 ± 0.09 eV; reaction energy 0.57 ± 0.03 eV
- C=C/C(CF)=C(/C)C=O: Ea = 2.99 ± 0.09 eV; reaction energy -0.30 ± 0.03 eV
- C=C(CCF)C(C)=C=O: Ea = 3.09 ± 0.03 eV; reaction energy -0.41 ± 0.03 eV
- C[C@@H]1C(=O)[C@H]2C[C@@]12CF: Ea = 3.98 ± 0.03 eV; reaction energy -0.12 ± 0.03 eV

---

# CC(CN)N(C)/C(F)=N/S
- CC(CN)N(C)C#[N+][S-].F: Ea = 1.66 ± 0.03 eV; reaction energy 1.19 ± 0.03 eV
- C/C=C/N.C/N=C(/F)NS: Ea = 2.67 ± 0.03 eV; reaction energy 0.98 ± 0.03 eV
- CC(CN)/N=C(\F)N(C)S: Ea = 3.34 ± 0.03 eV; reaction energy 0.14 ± 0.03 eV
- C=CCN.CN/C(F)=N/S: Ea = 3.43 ± 0.03 eV; reaction energy 0.92 ± 0.03 eV
- C=N.CCN(C)/C(F)=N/S: Ea = 4.62 ± 0.03 eV; reaction energy 1.00 ± 0.03 eV